Calculated reactions (gas phase, no zero-point energy; relative to separate molecules; from a machine-learned potential)

C#N.O=C=CCC(F)F
1. O=C1N=CC1CC(F)F; barrier 37 ± 1 kcal/mol  ([2+2] cycloaddition)
2. N=CC(=O)/C=C/C(F)F; barrier 41 ± 1 kcal/mol  (addition)
3. N=COC#CCC(F)F; barrier 44 ± 1 kcal/mol  (addition)
4. C=NC(=O)/C=C\C(F)F; barrier 45 ± 1 kcal/mol  (addition)
5. [C-]#[N+]/C(O)=C/CC(F)F; barrier 66 ± 1 kcal/mol  (addition)

O.O=C=CCCO
1. OCCC=C(O)O; barrier 36 ± 1 kcal/mol  (addition)
2. O=C(O)CCCO; barrier 41 ± 1 kcal/mol  (addition)
3. O[C]C(O)CCO; barrier 61 ± 1 kcal/mol  (addition)
4. O=CC(O)CCO; barrier 72 ± 1 kcal/mol  (addition)

CC1=CC(C)N1C
1. C/C=C/C(C)=N/C; barrier 28 ± 1 kcal/mol  (ring opening)
2. [CH2-][N+]1=C(C)CC1C; barrier 72 ± 1 kcal/mol  ([1,4] hydrogen shift)
3. C=C1[CH-]C(C)[NH+]1C; barrier 76 ± 1 kcal/mol  ([1,3] hydrogen shift)

O=CC(=O)CCO
1. C=C(O)C=O.C=O; barrier 40 ± 1 kcal/mol  (loss of formaldehyde)
2. O=C1CCOC1O; barrier 41 ± 1 kcal/mol
3. O=CC1(O)CCO1; barrier 53 ± 1 kcal/mol
4. O=C/C(O)=C/CO; barrier 55 ± 1 kcal/mol
5. C=CC(=O)C=O.O; barrier 59 ± 1 kcal/mol  (loss of water)
6. C=C.O=CO.[C-]#[O+]; barrier 62 ± 1 kcal/mol
7. OC/C=C1/OC1O; barrier 62 ± 1 kcal/mol
8. O[C]CCO.[C-]#[O+]; barrier 64 ± 1 kcal/mol  (loss of carbon monoxide)
9. C=O.CC(=O)C=O; barrier 94 ± 1 kcal/mol  (loss of formaldehyde)

C=CC(C)(Br)C(=C)O
1. Br.CC1=CCCC1=O; barrier 35 ± 1 kcal/mol  (loss of hydrogen bromide)
2. Br.C=CC(=C)C(=C)O; barrier 44 ± 2 kcal/mol  (loss of hydrogen bromide)
3. Br.C=C=C(C)C(=C)O; barrier 44 ± 1 kcal/mol  (loss of hydrogen bromide)
4. C/C=C(\C)Br.C=C=O; barrier 48 ± 1 kcal/mol  (loss of ketene)
5. C/C=C(/C)Br.C=C=O; barrier 48 ± 1 kcal/mol  (loss of ketene)
6. C=CC(C)(Br)C(C)=O; barrier 61 ± 1 kcal/mol  ([1,3] hydrogen shift)
7. CC1(Br)CCCC1=O; barrier 64 ± 2 kcal/mol
8. C#C.C/C(O)=C(\C)Br; barrier 69 ± 1 kcal/mol  (loss of acetylene)

CC(=C=O)C(F)F.F
1. CC(C(=O)F)C(F)F; barrier 31 ± 1 kcal/mol  (addition)
2. C/C(=C(\O)F)C(F)F; barrier 39 ± 1 kcal/mol  (addition)
3. CC(F)(C=O)C(F)F; barrier 71 ± 1 kcal/mol  (addition)